Isomers by computed energy, eV (gas phase, electronic energies; best shapes found; machine-learned potential, ±0.02 eV)

[O-]/C=C/NO  0.00
[O-]C1CNO1  0.55
O=CCN[O-]  0.56
[O-]C1CN1O  0.62
O=CC[N-]O  0.97
O=[C-]CNO  1.14

---

O=CSC=C1CCC1  0.00
O[C@H]1CCC2=CS[C@@H]21  0.13
O=CC1CC/C1=C/S  0.20
O[C@@H]1SC=C2CC[C@H]21  0.21
O=C[C@@H]1CC[C@@H]1C=S  0.24
O/C=C/C1(C=S)CC1  0.51

---

[O-]NCCF  0.00
O[N-]CCF  0.44
ONC[CH-]F  0.71

---

NC(O)NC(=O)C[SiH3]  0.00
C=C(NO[SiH3])C(N)O  1.95
NC(O)/C(=C/[SiH3])NO  2.78
N[C@@H](O)[C@]1(C[SiH3])NO1  2.90

---

CN(C)C1NCCCO1  0.00
CN(C)/C=N\CCCO  0.34
C=CCNC(O)N(C)C  0.46

---

CC/N=C1/COC1=S  0.00
C/C=N/OCC#CS  2.11
CCN1OCC1=C=S  2.54